Easiest reactions found, calculated (electronic energies, gas phase; products apart; closed-shell steps only; from a machine-learned potential)

Reactant: CC1CN=C(Br)C(=O)C1
Product: C=CC/N=C(/Br)C(=C)O
Barrier: 281 ± 3 kJ/mol
Reaction energy: 140 ± 3 kJ/mol

Reactant: CC1CN=C(Br)C(=O)C1
Product: CC1C=C(O)C(Br)=NC1
Barrier: 303 ± 3 kJ/mol
Reaction energy: 27 ± 3 kJ/mol

Reactant: CC1CN=C(Br)C(=O)C1
Product: C=C(C)C/N=C(/Br)C=O
Barrier: 327 ± 3 kJ/mol
Reaction energy: 119 ± 3 kJ/mol

Reactant: CC1CN=C(Br)C(=O)C1
Product: CC1C=NC(Br)=C(O)C1
Barrier: 330 ± 9 kJ/mol
Reaction energy: 26 ± 3 kJ/mol

Reactant: CC1CN=C(Br)C(=O)C1
Product: CC(C=C=O)C/N=C\Br
Barrier: 360 ± 9 kJ/mol
Reaction energy: 90 ± 3 kJ/mol

Reactant: CC1CN=C(Br)C(=O)C1
Product: CC(C=C=O)C/N=C/Br
Barrier: 378 ± 3 kJ/mol
Reaction energy: 105 ± 3 kJ/mol

Reactant: CC1CN=C(Br)C(=O)C1
Product: CC(C)/C=N\C(Br)=C=O
Barrier: 461 ± 3 kJ/mol
Reaction energy: 134 ± 3 kJ/mol

Reactant: N[C@@H]1OCP2C[Si@H]2O1
Product: C=PC[SiH]=O.NC=O
Barrier: 127 ± 2 kJ/mol
Reaction energy: 69 ± 2 kJ/mol

Reactant: N[C@@H]1OCP2C[Si@H]2O1
Product: N=COCP1C[SiH]1O
Barrier: 127 ± 2 kJ/mol
Reaction energy: 16 ± 2 kJ/mol

Reactant: N[C@@H]1OCP2C[Si@H]2O1
Product: N=CO[SiH]1CP1CO
Barrier: 216 ± 2 kJ/mol
Reaction energy: 31 ± 2 kJ/mol

Reactant: CCC[C@@](O)(S)[Si@@H](C)O
Product: CCCC(=O)[SiH](C)O.S
Barrier: 155 ± 3 kJ/mol
Reaction energy: 50 ± 3 kJ/mol

Reactant: CCC[C@@](O)(S)[Si@@H](C)O
Product: CCCC(=S)[SiH](C)O.O
Barrier: 156 ± 3 kJ/mol
Reaction energy: 37 ± 3 kJ/mol

Reactant: CCC[C@@](O)(S)[Si@@H](C)O
Product: CC/C=C(\O)[SiH](C)O.S
Barrier: 226 ± 3 kJ/mol
Reaction energy: 72 ± 3 kJ/mol

Reactant: CCC[C@@](O)(S)[Si@@H](C)O
Product: CCC.C[SiH](O)C(O)=S
Barrier: 294 ± 3 kJ/mol
Reaction energy: 33 ± 3 kJ/mol

Reactant: CCC[C@@](O)(S)[Si@@H](C)O
Product: CCC.C[SiH](O)C(=O)S
Barrier: 368 ± 3 kJ/mol
Reaction energy: 31 ± 3 kJ/mol

Reactant: CC[C@@H](S)[C@@H](C)CO
Product: C/C=C\C(C)CO.S
Barrier: 294 ± 3 kJ/mol
Reaction energy: 78 ± 2 kJ/mol

Reactant: CC[C@@H](S)[C@@H](C)CO
Product: C=C(C)C(S)CC.O
Barrier: 313 ± 2 kJ/mol
Reaction energy: 34 ± 2 kJ/mol

Reactant: CC[C@@H](S)[C@@H](C)CO
Product: CCC=S.CCCO
Barrier: 340 ± 2 kJ/mol
Reaction energy: 92 ± 2 kJ/mol

Reactant: CC[C@@H](S)[C@@H](C)CO
Product: CC.CC(C=S)CO
Barrier: 353 ± 2 kJ/mol
Reaction energy: 82 ± 2 kJ/mol

Reactant: CC[C@@H](S)[C@@H](C)CO
Product: C[C@@H](CO)[C@@H](C)CS
Barrier: 376 ± 2 kJ/mol
Reaction energy: 3 ± 2 kJ/mol